Calculated relative energies of isomers, kcal/mol (gas phase, no zero-point energy; best shapes found; machine-learned potential, ±0.6 kcal/mol)

C/C(O)=C1/CCCC1Br  0
C=C1[C@@H](C)O[C@@H](C)[C@H]1Br  12
C=C1[C@H](Br)CCO[C@@H]1C  13
C=C[C@@H](Br)C(=C)[C@@H](C)O  27
C=C(C(C)O)C1(Br)CC1  33

C=C1CCC2(COC2)C1(N)N  0
C#CC(N)(N)C1(CC)COC1  31
C=C1NC1(N)C1(CC)COC1  34
CC[C@@]12CO[C@@H]1C[C-]1[NH2+][C@]12N  55
NC12[NH2+][C-]1CCCC21COC1  56

CC1=CC=NC1=O  0
C/C(C=O)=C/C#N  1
CC1=CN=CC1=O  9
C=C1C(=O)N2CC12  38
CC(=C=O)C1C=N1  48

OC1C=C=C[SiH2]NC1  0
C=C=CC(=O)CN[SiH3]  5
OC12C=C1C[SiH2]NC2  12
C#C/C=C(\O)CN[SiH3]  13